Loss of formaldehyde, calculated barrier and reaction energy (gas phase, electronic energies; products apart; closed-shell steps only; machine-learned potential)

barrier, reaction energy in kcal/mol
C=CNSN(CO)N=C | C=CNSNN=C.C=O | 55.6 ± 0.7 | 20.8 ± 0.6
C=CC(CO)N(C)N | C/C=C/N(C)N.C=O | 46.9 ± 0.6 | 15.4 ± 0.6
CON1COC1C(C)=S | C=O.CC(=S)C1NCO1 | 58.4 ± 2.1 | -18.8 ± 0.6
CO[C@H](C)[C@H](Br)COCO | C=O.CO[C@H](C)[C@H](Br)CO | 48.8 ± 0.7 | 16.6 ± 0.7